Calculated reaction energies (electronic energies, gas phase; reactants and products apart; closed-shell steps only; from a machine-learned potential, ±0.5 kcal/mol)

reactant: C(C1=[C:3]=[CH:4][S+:5]2C(O1)[BH2-:1]2)=[O:2]
product: C(C1=[C:3]2[BH-:1]3C(O1)[S:5][CH:4]32)=[OH+:2]
bonds: broken B1–S5, B1–H6; formed B1–C3, B1–C4, O2–H6
reaction energy: 8.3 kcal/mol

reactant: SC1CC[CH:1]=[CH:2]1.[SiH4:3]
product: S[C@H]1CC[C@@H:1]([SiH3:3])[CH2:2]1
bonds: broken Si3–H4; formed C1–Si3, C2–H4
reaction energy: -26.8 kcal/mol

reactant: SC1CC[CH:1]=[CH:2]1.[SiH4:3]
product: S[C@H]1CC[CH2:1][C@H:2]1[SiH3:3]
bonds: broken Si3–H4; formed C1–H4, C2–Si3
reaction energy: -26.6 kcal/mol

reactant: SC1CC[CH:1]=[CH:2]1.[SiH4:3]
product: S[C@H]1CC[C@H:1]([SiH3:3])[CH2:2]1
bonds: broken Si3–H4; formed C1–Si3, C2–H4
reaction energy: -26.8 kcal/mol

reactant: SC1CCC=[CH:1]1.[SiH4:2]
product: SC1CCC=[C:1]1[SiH3:2].[H:3][H:4]
bonds: broken C1–H3, Si2–H4; formed C1–Si2, H3–H4
reaction energy: 3.2 kcal/mol

reactant: SC1C=[CH:1]CC1.[SiH4:2]
product: SC1C=[C:1]([SiH3:2])CC1.[H:3][H:4]
bonds: broken C1–H3, Si2–H4; formed C1–Si2, H3–H4
reaction energy: 3.2 kcal/mol

reactant: C[C:2]([SiH3])(C(O)=[CH2:1])[CH2:3][OH:4]
product: C/[C:2]([SiH3])=C(/O)[CH3:1].[CH2:3]=[O:4]
bonds: broken C2–C3, O4–H5; formed C1–H5
reaction energy: 17.4 kcal/mol

reactant: CC([SiH3])(CO)C(=[CH2:1])[OH:2]
product: CC([SiH3])(CO)C([CH3:1])=[O:2]
bonds: broken O2–H3; formed C1–H3
reaction energy: -12.6 kcal/mol

reactant: CC([SiH3])(CO)[C:2](=[CH2:1])[OH:3]
product: CC([SiH3])(CO)[C:2]#[CH:1].[OH2:3]
bonds: broken C1–H4, C2–O3; formed O3–H4
reaction energy: 29.5 kcal/mol

reactant: C=C(O)[C:1](C)([SiH3])[CH2:2][OH:3]
product: C=C(O)[CH:1](C)[SiH3].[CH2:2]=[O:3]
bonds: broken C1–C2, O3–H4; formed C1–H4
reaction energy: 20.0 kcal/mol